Calculated reaction energies (electronic energies, gas phase; relative to separate molecules; products apart, ions in contact; closed-shell steps only)

Reactions of Nc1ccc(CCl)cc1
  N=C1C=CC(CCl)=CC1   energy change 113 ± 3 kJ/mol  (hydrogen shift)
  ClCC1=C[C@@H]2N[C@@H]2C=C1   energy change 183 ± 3 kJ/mol
  N=C1C=CC(CCl)C=C1   energy change 108 ± 3 kJ/mol  ([1,5] hydrogen shift)


Reactions of Fc1ccc(CCl)cc1
  C=C1C=CC(F)=CC1Cl   energy change 122 ± 3 kJ/mol  (shift of a group)
  C=C1C=CC(F)(Cl)C=C1   energy change 104 ± 3 kJ/mol  ([1,5] shift of a group)
  FC1C=CC(=CCl)C=C1   energy change 114 ± 3 kJ/mol  ([1,5] hydrogen shift)


Reactions of ClCCc1ccccc1
  C=Cc1ccccc1.Cl   energy change 72 ± 3 kJ/mol  (loss of hydrogen chloride)
  ClC1CC12C=CCC=C2   energy change 175 ± 3 kJ/mol
  ClCC=C1C=CCC=C1   energy change 117 ± 3 kJ/mol  ([1,5] hydrogen shift)
  ClCC[C@]12[C@@H]3[C@H]1C=C[C@@H]32   energy change 305 ± 3 kJ/mol
  ClCCC1=C=CC=CC1   energy change 318 ± 3 kJ/mol  ([1,5] hydrogen shift)


Reactions of ClCc1ccncc1
  ClC[C@]12[C@@H]3[C@H]1C=N[C@@H]32   energy change 264 ± 2 kJ/mol
  ClCC1=C=CN=CC1   energy change 310 ± 2 kJ/mol
  [C-]#[N+]/C=C\C(=C)CCl   energy change 212 ± 2 kJ/mol


Reactions of COc1ccc(CCl)cc1
  COC1C=CC(=CCl)C=C1   energy change 132 ± 3 kJ/mol  ([1,5] hydrogen shift)
  C=O.ClCc1ccccc1   energy change 55 ± 3 kJ/mol  (loss of formaldehyde)
  COC1=C=CC(CCl)=CC1   energy change 292 ± 3 kJ/mol


Reactions of CS(=O)(=O)CCl
  CS(=O)(O)=CCl   energy change 195 ± 2 kJ/mol  ([1,3] hydrogen shift)
  C=S(=O)(O)CCl   energy change 191 ± 2 kJ/mol  ([1,3] hydrogen shift)
  CS1(=O)(Cl)CO1   energy change 233 ± 2 kJ/mol
  CCS(=O)(=O)Cl   energy change -34 ± 2 kJ/mol


Reactions of FCCCl
  C=CCl.F   energy change 54 ± 1 kJ/mol  (loss of hydrogen fluoride)
  C=CF.Cl   energy change 74 ± 1 kJ/mol  (loss of hydrogen chloride)
  CC(F)Cl   energy change -19 ± 1 kJ/mol
  F/C=C\Cl.[H][H]   energy change 163 ± 1 kJ/mol  (loss of hydrogen)


Reactions of ClCOc1ccccc1
  C=O.Clc1ccccc1   energy change 59 ± 3 kJ/mol  (loss of formaldehyde)
  O=CCl.c1ccccc1   energy change 12 ± 3 kJ/mol
  ClCOC1=C=CC=CC1   energy change 306 ± 3 kJ/mol


Reactions of COCCCl
  C=COC.Cl   energy change 58 ± 1 kJ/mol  (loss of hydrogen chloride)
  COC(C)Cl   energy change -30 ± 1 kJ/mol
  C=CCl.CO   energy change 73 ± 2 kJ/mol  (loss of methanol)
  C[O+]1CC1.[Cl-]   energy change 255 ± 1 kJ/mol  (loss of chloride)
  C1COC1.Cl   energy change 82 ± 1 kJ/mol  (loss of hydrogen chloride)
  C=O.CCCl   energy change 32 ± 2 kJ/mol  (loss of formaldehyde)
  C=[O+][CH2-].CCl   energy change 309 ± 1 kJ/mol  (loss of chloromethane)
  C=C.COCl   energy change 244 ± 1 kJ/mol  (loss of ethylene)
  CO/C=C\Cl.[H][H]   energy change 150 ± 1 kJ/mol  (loss of hydrogen)


Reactions of CC(C)CCl
  C=C(C)C.Cl   energy change 71 ± 1 kJ/mol  (loss of hydrogen chloride)
  CC(C)(C)Cl   energy change -18 ± 1 kJ/mol
  CCC(C)Cl   energy change -6 ± 1 kJ/mol


Reactions of FC(F)(F)c1ccc(CCl)cc1
  C=C1C=CC(Cl)(C(F)(F)F)C=C1   energy change 115 ± 4 kJ/mol  ([1,5] shift of a group)
  FC(F)(F)C1C=CC(=CCl)C=C1   energy change 103 ± 4 kJ/mol  ([1,5] hydrogen shift)
  FC(F)=C1C=CC(F)(CCl)C=C1   energy change 172 ± 4 kJ/mol  ([1,5] shift of a group)


Reactions of C=CC=C.CCl
  C/C=C\CCCl   energy change -95 ± 2 kJ/mol  (addition)
  C=CC(C)CCl   energy change -94 ± 2 kJ/mol  (addition)
  CC/C=C\CCl   energy change -90 ± 2 kJ/mol
  C=CC(Cl)CC   energy change -97 ± 2 kJ/mol